Computed activation energies (gas phase, electronic energies; closed-shell steps only)

product, barrier (kcal/mol)

B/C(C)=C/C(C)=C=NCC
BC(=C)/C=C(C)\C=N\CC	26.2 ± 0.7
CCN=C=C(C)[C@H]1B[C@H]1C	54.9 ± 0.7
C[C@]12C[C@H]1[C@](F)(S)O2
C[C@]1(O)C[C@H]1C(F)=S	34.0 ± 0.6
CC(=O)C/C=C(\F)S	40.3 ± 0.6
C[C@]12C[C@H]1C(=S)O2.F	40.5 ± 0.6
CC1=CC1.O=C(F)S	57.5 ± 0.6
O=C1NC(=O)C(c2ccc(C(F)(F)F)cc2)N1
O=C1N=C(O)C(c2ccc(C(F)(F)F)cc2)N1	57.5 ± 1.2
O=C=NC(=O)NCc1ccc(C(F)(F)F)cc1	108.7 ± 1.2
CC(=O)CC(=O)NCCCO
C=C(C)O.O=C=NCCCO	46.9 ± 0.8
C/C(O)=C/C(=O)NCCCO	64.7 ± 0.8
C=CCNC(=O)CC(C)=O.O	72.5 ± 0.8
CC(C)=O.O=C=NCCCO	84.0 ± 0.8
C=C=O.CC(=O)NCCCO	89.9 ± 0.8
C=NC(=O)CC(C)=O.CCO	102.0 ± 0.8
CCNCC1=CCCN1
C=C1CCCN1.CC=N	50.5 ± 0.6
C=C[C-](CNCC)[NH+]=C	53.1 ± 0.6
CCNCC1=C[CH-]C[NH2+]1	67.9 ± 0.6
C=NCC.[C-]1=CCC[NH2+]1	75.0 ± 0.6
C=C1C[C@H](C)[C@]1(C)CS
C=CC(C)(CS)C(=C)C	61.2 ± 2.1
C=C(CCC)/C(C)=C/S	67.5 ± 0.6
CP(C)CC(=O)NCCN
C=CNC(=O)CP(C)C.N	70.9 ± 0.7
CP(C)C.NCCN=C=O	86.8 ± 0.7
CN(N)C1COC1=O
C=CN(C)N.O=C=O	42.9 ± 0.6
CN1NC(=O)C1CO	56.1 ± 0.6
C=O.CN(N)C=C=O	58.4 ± 0.6
C/N=C1/COC1=O.N	60.8 ± 0.6
C/N=C/COC(N)=O	61.6 ± 0.6
CN(N)C1=C(O)OC1	62.5 ± 0.6
CN(N)C(=C=O)CO	84.9 ± 0.6